Calculated relative energies of isomers, kcal/mol (gas phase, no zero-point energy; best shapes found; ±0.7 kcal/mol)

isomer,energy
C=C(C)C1CCSC=N1,0.0
C=CC(/N=C\S)C(=C)C,21.4
C=NC(CC=S)C(=C)C,24.7

isomer,energy
O=C(CCl)[C@@H]1O[C@@H](O)CS1,0.0
OC1=C(CCl)OC(O)CS1,5.9
O=CCSC(O)C(=O)CCl,6.7